Calculated reaction energies (electronic energies, gas phase; reactants and products apart; closed-shell steps only; ±2 kJ/mol)

reaction, reaction energy (kJ/mol)
CCc1[nH]cc(OC)c1C=O -> CCC1=NCC(OC)=C1C=O | +45
CCc1[nH]cc(OC)c1C=O -> CC[C@@H]1N[C@H]2COC2=C1C=O | +183
C/C([O-])=C/C(=O)Cc1ccco1 -> CC(=O)[C@@H]1C(=O)C[C-]2OC=C[C@H]21 | +231
C/C([O-])=C/C(=O)Cc1ccco1 -> CC(=O)[C@@H]1C(=O)CC2=C[CH-][C@@H]1O2 | +226
C/C([O-])=C/C(=O)Cc1ccco1 -> CC(=O)C/C([O-])=C/c1ccco1 | +19
C/C([O-])=C/C(=O)Cc1ccco1 -> C=C([O-])CC(=O)Cc1ccco1 | +81
C/C([O-])=C/C(=O)Cc1ccco1 -> C/C=C(\[O-])C(=O)Cc1ccco1 | +73
CC(N)(N)/C=N/N -> CC(=N)/C=N/N.N | +35
CC(N)(N)/C=N/N -> CC(N)([NH3+])/[C-]=N/N | +238
CC(N)(N)/C=N/N -> CC(N)(N)C#N.N | -72
CC(N)(N)/C=N/N -> C/C(N)=C/N=N.N | +47
CC(N)(N)/C=N/N -> CC(N)(N)CN=N | +19
CC(N)(N)/C=N/N -> C=NN.CC(=N)N | +50
C/C=C/SSC.NCC(N)(O)F -> CSSC[C@@H](C)N[C@@](O)(F)CN | -65
B[C@@H]1[C@@H](O)[C@@H]1C=O -> O=C[C@H]1[BH2-][C@H]1C=[OH+] | -42
B[C@@H]1[C@@H](O)[C@@H]1C=O -> O=CC1C=[O+][BH2-]C1 | -101
B[C@@H]1[C@@H](O)[C@@H]1C=O -> B[C@H]1/C(=C/O)[C@@H]1O | +78
O=C=C1[C@@H](F)[C@H]2N=N[C@@H]12 -> N#N.O=C=C1C=CC1F | -237
O=C=C1[C@@H](F)[C@H]2N=N[C@@H]12 -> O=C=C1C=NN=CC1F | -162
O=C=C1[C@@H](F)[C@H]2N=N[C@@H]12 -> O=C1/C(=C\F)C2C=NN12 | -25
O=C=C1[C@@H](F)[C@H]2N=N[C@@H]12 -> C1=NN=C1.O=C=C=CF | +215
CC(Br)=C=N.ClC#CCCBr -> CC(Br)(C#N)/C(=C/Cl)CCBr | -289
CC(Br)=C=N.ClC#CCCBr -> CC(Br)(C=N)C(Cl)=C=CCBr | -169
N#CC(F)(Cl)C=O -> N#C[C@@]1(F)O[C@H]1Cl | +51
N#CC(F)(Cl)C=O -> O=CN=C=C(F)Cl | +110
N#CC(F)(Cl)C=O -> F.N#CC(Cl)=C=O | +32